Calculated barriers for different R in [R]CC(=O)OC(=O)CCF ([1,3] hydrogen shift) (gas phase, electronic energies; closed-shell steps only; lowest routes found; ±4 kJ/mol)

R = amino: NCC(=O)OC(=O)CCF → NCC(=O)O/C(O)=C/CF

| R | barrier (kJ/mol) | reaction energy (kJ/mol) |
|---|---|---|
| methoxymethyl | 301 | 61 |
| ethynyl | 308 | 68 |
| trifluoromethoxy | 312 | 71 |
| cyanomethyl | 325 | 69 |
| amino | 328 | 77 |